Computed reactions and their energies (gas phase, no zero-point energy; products apart; from a machine-learned potential, ±2 kJ/mol)

{"reactant": "N[C@@H]1SC[C@]1(Cl)/C(N=O)=N\\S", "reactions_kj_mol": [{"product": "N[C@@H](Cl)[C@]1(/C(N=O)=N\\S)CS1", "reaction_energy": -19}]}
{"reactant": "O=NOC1(/N=N/Br)COO1", "reactions_kj_mol": [{"product": "C=O.O=NOC(=O)/N=N/Br", "reaction_energy": -246, "type": "retro-[2+2] cycloaddition"}]}
{"reactant": "C=C(C)[C@@H](C)[C@@H](N)O", "reactions_kj_mol": [{"product": "CC=C(C)C.NC=O", "reaction_energy": -1}, {"product": "C=C(C)C(C)C=O.N", "reaction_energy": 44, "type": "loss of ammonia"}, {"product": "CC=C(C)C.N=CO", "reaction_energy": 44}, {"product": "C=C(C)/C(C)=C\\N.O", "reaction_energy": 49, "type": "loss of water"}, {"product": "C=C(C)C(C)C=N.O", "reaction_energy": 56, "type": "loss of water"}, {"product": "C=C(C)CC.NC=O", "reaction_energy": 3}, {"product": "C[C@H]1[C@H](O)NC1(C)C", "reaction_energy": 13}]}